Easiest reactions found, calculated (electronic energies, gas phase; relative to separate molecules; products in contact; machine-learned potential)

Start: FCNP.NC=C=NCF
→ FC[NH+]=P.N/C=C/[N-]CF: activation energy 26.0 ± 0.7 kcal/mol   ΔE = +8.7 ± 2.1 kcal/mol